Computed reactant, transition state and product (gas phase, electronic energies; ±0.5 kcal/mol)

CN/C=C(\C)SC → C=C(/C=N/C)SC.[H][H] (loss of hydrogen)

Reactant (Å):
C -1.461 2.521 -1.015
N -0.605 1.350 -0.998
C -0.603 0.566 0.141
C 0.398 -0.257 0.504
C 1.654 -0.371 -0.314
S 0.252 -1.130 2.021
C 0.107 -2.830 1.423
H -1.504 2.924 -2.024
H -1.129 3.311 -0.334
H -2.468 2.226 -0.729
H 0.307 1.502 -1.397
H -1.505 0.622 0.737
H 1.428 -0.587 -1.361
H 2.235 0.556 -0.282
H 2.296 -1.164 0.064
H 0.975 -3.109 0.828
H -0.800 -2.952 0.836
H 0.062 -3.473 2.300

Transition state (Å), 64 kcal/mol above it:
C -1.295 2.587 -0.949
N -0.444 1.410 -0.868
C -0.746 0.505 0.033
C 0.198 -0.500 0.322
C 1.376 -0.481 -0.416
S 0.082 -1.308 1.883
C 0.089 -3.039 1.367
H -1.672 2.694 -1.966
H -0.711 3.476 -0.714
H -2.140 2.535 -0.258
H 0.971 1.565 -0.661
H -1.617 0.618 0.679
H 1.313 -0.331 -1.485
H 1.721 1.139 -0.378
H 2.249 -1.003 -0.047
H 1.008 -3.283 0.843
H -0.770 -3.251 0.736
H 0.028 -3.634 2.275

Product (Å), at 30 kcal/mol:
C -1.397 2.686 -0.762
N -0.652 1.446 -0.815
C -0.871 0.603 0.107
C -0.167 -0.698 0.168
C 0.615 -1.137 -0.826
S -0.498 -1.525 1.679
C 0.473 -3.019 1.490
H -1.957 2.803 -1.690
H -0.694 3.515 -0.702
H -2.089 2.737 0.084
H 1.978 1.895 -0.688
H -1.591 0.800 0.909
H 0.732 -0.517 -1.702
H 2.639 2.164 -0.482
H 1.138 -2.078 -0.785
H 1.525 -2.779 1.362
H 0.117 -3.605 0.645
H 0.339 -3.588 2.406

Bond lengths, start to saddle to product (Å; atoms in order): N2-H11 1.01, 1.44, 2.67; C5-H14 1.09, 1.66, 3.89; H11-H14 2.42, 0.91, 0.74


N/N=C1\OCNC1N → C=NC(N)/C(O)=N/N

Reactant (Å):
N -1.243 -1.799 -1.787
N -0.484 -1.668 -0.622
C -0.297 -0.485 -0.215
O -0.859 0.628 -0.767
C -0.303 1.761 -0.051
N 0.123 1.275 1.238
C 0.579 -0.084 0.947
N 1.952 -0.028 0.484
H -1.703 -2.694 -1.753
H -1.924 -1.055 -1.886
H -1.072 2.522 0.030
H 0.551 2.120 -0.618
H -0.677 1.220 1.855
H 0.412 -0.724 1.814
H 2.224 -0.929 0.113
H 2.567 0.207 1.251

Transition state (Å), 37 kcal/mol above it:
N -1.022 -2.201 -1.728
N -0.246 -1.724 -0.639
C -0.581 -0.521 -0.291
O -1.478 0.267 -0.713
C 0.176 2.341 0.291
N -0.095 1.385 1.081
C 0.375 -0.004 0.829
N 1.725 0.023 0.361
H -1.252 -3.164 -1.524
H -1.884 -1.659 -1.779
H -0.347 3.279 0.385
H 0.954 2.173 -0.440
H -0.889 1.481 1.700
H 0.226 -0.536 1.767
H 1.794 -0.687 -0.360
H 2.390 -0.187 1.092

Product (Å), at 5 kcal/mol:
N -1.346 -2.134 -1.548
N -0.335 -1.569 -0.774
C -0.657 -0.535 -0.113
O -1.920 -0.055 -0.073
C 0.815 2.507 0.412
N -0.057 1.625 0.669
C 0.368 0.213 0.713
N 1.712 -0.062 0.284
H -1.155 -3.120 -1.633
H -2.265 -1.983 -1.149
H 0.502 3.544 0.378
H 1.854 2.250 0.218
H -1.849 0.836 0.308
H 0.217 -0.074 1.758
H 1.690 -0.755 -0.453
H 2.276 -0.419 1.038

Bond lengths, start to saddle to product (Å; atoms in order): O4-C5 1.45, 2.84, 3.78; N6-H13 1.01, 1.01, 1.99; O4-H13 2.69, 2.77, 0.97